Computed reactant, transition state and product (electronic energies, gas phase; ±0.6 kcal/mol)

C=C(C)S/C(F)=C/N → C=C=C.NCC(F)=S

16
reactant, positions in Å
C 2.607 1.402 -0.521
C 1.562 0.630 -0.217
C 1.280 0.092 1.149
S 0.494 0.126 -1.546
C -1.040 -0.012 -0.764
F -1.666 1.150 -0.415
C -1.700 -1.153 -0.535
N -2.942 -1.218 0.068
H 2.757 1.785 -1.520
H 3.339 1.650 0.235
H 2.047 0.428 1.844
H 0.309 0.433 1.509
H 1.257 -0.997 1.139
H -1.221 -2.086 -0.783
H -3.449 -0.348 0.075
H -3.509 -2.000 -0.204

16
transition state, 62 kcal/mol above the reactant
C 2.664 1.232 -0.498
C 1.677 0.480 -0.048
C 1.118 -0.219 0.985
S 0.347 0.244 -1.965
C -1.081 0.161 -1.174
F -1.847 1.268 -1.021
C -1.318 -0.847 -0.191
N -2.438 -0.797 0.689
H 2.665 1.674 -1.481
H 3.518 1.413 0.143
H 0.718 0.322 1.834
H -0.268 -0.576 0.463
H 1.421 -1.244 1.156
H -1.053 -1.846 -0.517
H -2.877 0.112 0.678
H -3.127 -1.495 0.461

16
product, +32 kcal/mol relative to the reactant
C 2.476 1.552 -0.237
C 2.051 0.777 0.725
C 1.626 0.000 1.687
S 0.076 -0.288 -2.516
C -0.768 -0.060 -1.173
F -1.068 1.179 -0.752
C -1.357 -1.082 -0.243
N -2.809 -1.026 -0.157
H 1.880 1.709 -1.125
H 3.432 2.049 -0.162
H 1.041 0.399 2.504
H -0.938 -0.903 0.749
H 1.863 -1.055 1.695
H -1.047 -2.067 -0.575
H -3.114 -0.118 0.164
H -3.220 -1.181 -1.069

Bond lengths, start to saddle to product (Å; atoms in order): C2–S4 1.78, 2.35, 3.94; C3–H12 1.09, 1.52, 2.88; C7–H12 3.28, 1.27, 1.09


CC1(C)C=C1C(=O)F → C=C(C)C=C=C(O)F

15
reactant, positions in Å
C 0.270 -1.644 -0.227
C -0.113 -0.187 -0.362
C -1.584 0.046 -0.619
C 0.898 0.804 -0.853
C 0.667 0.851 0.424
C 0.979 1.355 1.753
O 1.708 0.879 2.552
F 0.282 2.476 2.028
H 0.054 -2.182 -1.151
H 1.328 -1.752 0.000
H -0.303 -2.118 0.571
H -2.187 -0.362 0.194
H -1.892 -0.452 -1.540
H -1.803 1.108 -0.711
H 1.468 1.179 -1.683

15
transition state, 38 kcal/mol above the reactant
C -0.676 1.003 -0.862
C -0.140 -0.274 -0.662
C -0.991 -1.395 -0.157
C 1.323 -0.431 -0.678
C 1.665 -0.025 0.536
C 0.992 0.640 1.526
O 0.427 1.754 1.382
F 0.927 0.078 2.739
H -0.133 1.679 -1.515
H -1.756 1.094 -0.871
H -0.252 1.529 0.295
H -1.149 -2.105 -0.973
H -0.494 -1.930 0.648
H -1.964 -1.042 0.181
H 1.957 -0.723 -1.502

15
product, +2 kcal/mol relative to the reactant
C -1.154 -0.029 -2.204
C -0.674 -0.157 -0.959
C -1.464 -0.757 0.161
C 0.687 0.305 -0.666
C 1.261 0.219 0.516
C 1.836 0.166 1.685
O 1.830 1.086 2.671
F 2.548 -0.880 2.089
H -0.556 0.414 -2.988
H -2.149 -0.364 -2.460
H 1.315 1.839 2.372
H -0.928 -1.597 0.601
H -1.616 -0.026 0.957
H -2.436 -1.099 -0.188
H 1.239 0.733 -1.498

Bond lengths, start to saddle to product (Å; atoms in order): C1–H11 1.09, 1.34, 5.52; C2–C5 1.52, 2.18, 2.46; O7–H11 4.12, 1.30, 0.96